[R]CC(=O)OC(C)=O with phosphine: calculated barriers for 9 substituents R (gas phase, electronic energies; relative to separate molecules; closed-shell steps only; lowest routes found; from a machine-learned potential)

R = 4-cyanophenyl: CC(=O)OC(=O)Cc1ccc(C#N)cc1.P → CC=O.N#Cc1ccc(CC(=O)OP)cc1

barrier, kJ/mol
CC(=O)OC(=O)CC(F)F.P → CC=O.O=C(CC(F)F)OP: 262 ± 3
COCC(=O)OC(C)=O.P → CC=O.COCC(=O)OP: 264 ± 3
CC(=O)OC(=O)CB(O)O.P → CC=O.O=C(CB(O)O)OP: 265 ± 3
CC(=O)OC(=O)CN.P → CC=O.NCC(=O)OP: 269 ± 3
CC(=O)OC(=O)Cc1cccs1.P → CC=O.O=C(Cc1cccs1)OP: 272 ± 4
CC(=O)OC(=O)Cc1ccc(Cl)cc1.P → CC=O.O=C(Cc1ccc(Cl)cc1)OP: 276 ± 4
CC(=O)OC(=O)Cc1ccc(C#N)cc1.P → CC=O.N#Cc1ccc(CC(=O)OP)cc1: 278 ± 5
CC(=O)OC(=O)CP(C)C.P → CC=O.CP(C)CC(=O)OP: 282 ± 3
CC(=O)OC(C)=O.P → CC(=O)OP.CC=O: 282 ± 3